Computed reactions, easiest found (gas phase, electronic energies; reactants and products apart; closed-shell steps only; from a machine-learned potential, ±0.5 kcal/mol)

{
  "reactant": "O=C(O)CCl.[SiH4]",
  "reactions_kcal_mol": [
    {
      "product": "OC(CCl)O[SiH3]",
      "barrier": 37.8,
      "reaction_energy": -27.5,
      "type": "addition"
    },
    {
      "product": "O=C(CCl)O[SiH3].[H][H]",
      "barrier": 45.5,
      "reaction_energy": -15.0
    },
    {
      "product": "O=CCCl.O[SiH3]",
      "barrier": 46.2,
      "reaction_energy": -14.7
    },
    {
      "product": "O=C(O)C([SiH3])Cl.[H][H]",
      "barrier": 73.5,
      "reaction_energy": 5.9
    }
  ]
}
{
  "reactant": "O=C(O)CC(F)F",
  "reactions_kcal_mol": [
    {
      "product": "F.O=C(O)/C=C/F",
      "barrier": 64.5,
      "reaction_energy": 19.7,
      "type": "loss of hydrogen fluoride"
    },
    {
      "product": "OC(O)=CC(F)F",
      "barrier": 72.8,
      "reaction_energy": 24.1,
      "type": "[1,3] hydrogen shift"
    },
    {
      "product": "CC(F)F.O=C=O",
      "barrier": 76.2,
      "reaction_energy": -8.1,
      "type": "loss of carbon dioxide"
    },
    {
      "product": "C=CF.O=C(O)F",
      "barrier": 76.7,
      "reaction_energy": 26.6
    },
    {
      "product": "O.O=C=CC(F)F",
      "barrier": 78.5,
      "reaction_energy": 38.1,
      "type": "loss of water"
    }
  ]
}